Loss of ketene, calculated (electronic energies, gas phase; products apart; closed-shell steps only; ±0.6 kcal/mol)

barrier, reaction energy in kcal/mol
CC(=O)OC1CCCCC1>>C=C=O.OC1CCCCC1  77.0  41.1
CC(=O)C(Br)N=O>>C=C=O.O/N=C/Br  45.1  11.9
C/C=C1\ONCC1C(C)=O>>C=C=O.CCC1=CCNO1  63.3  29.6
C=C(O)O/C(=C\N)CS>>C=C=O.NCC(=O)CS  40.2  4.8
C=C=C(OC=C)C(CS)O[SiH3]>>C=C=O.CC#CC(CS)O[SiH3]  54.1  3.6
C=C(O)O/C(=C\N)CS>>C=C=O.N/C=C(\O)CS  50.0  10.1